Computed reactions, easiest found (electronic energies, gas phase)

reaction, reaction energy, barrier (kcal/mol)
N[C@H]1O[C@H]1C(=S)Cl -> N=CC(O)C(=S)Cl | -11.8 ± 0.5 | 29.5 ± 0.5
N[C@H]1O[C@H]1C(=S)Cl -> NC(=O)CC(=S)Cl | -37.2 ± 0.5 | 54.8 ± 2.1